Loss of fluoromethane, calculated (electronic energies, gas phase; products apart; closed-shell steps only)

(barrier, reaction energy; kcal/mol)
- CC(=O)[C@H]1CC[C@H](CF)C1 → CC(=O)C1CC=CC1.CF: 92.3 ± 2.1, 25.6 ± 0.7
- C/C=C(\C)C(C)(N)CF → C/C=C(\C)C(C)=N.CF: 102.3 ± 0.6, 15.0 ± 0.6
- FC[C@H]1CC[C@H](Br)C1 → BrC1CC=CC1.CF: 94.6 ± 2.1, 26.5 ± 0.6
- CO[C@H](C)C(=O)C[C@@H](C)CF → C=CCC(=O)C(C)OC.CF: 93.0 ± 0.8, 28.0 ± 0.8